Computed reactions and their energies (gas phase, no zero-point energy; closed-shell steps only; ±0.016 eV)

Start: CCC(C)=C(OC)OC
  CCC(C)(C)C(=O)OC   ΔE -1.76 eV